Calculated reaction path (gas phase, electronic energies; ±0.5 kcal/mol)

C=CCC=C=CS → C[C@@H]1C[C@@H]1C#CS

15
reactant, positions in Å
C 0.71 2.25 -0.38
C 1.31 1.06 -0.43
C 0.83 -0.08 -1.27
C 0.48 -1.30 -0.45
C -0.46 -1.30 0.46
C -1.41 -1.29 1.36
S -3.07 -1.80 0.99
H 1.09 3.04 0.24
H -0.17 2.46 -0.97
H 2.19 0.88 0.18
H 1.61 -0.36 -1.99
H -0.04 0.23 -1.85
H 1.04 -2.22 -0.61
H -1.20 -1.03 2.39
H -3.65 -1.02 1.91

15
transition state, 39.1 kcal/mol above the reactant
C 0.07 1.34 0.33
C 1.11 0.62 -0.27
C 0.92 -0.23 -1.47
C 0.75 -1.32 -0.44
C -0.44 -1.49 0.17
C -1.37 -0.83 0.75
S -3.08 -0.84 0.86
H 0.35 1.98 1.16
H -0.69 1.75 -0.32
H 2.08 0.58 0.20
H 1.78 -0.36 -2.12
H 0.02 -0.01 -2.03
H 1.63 -1.88 -0.15
H -0.71 0.38 0.89
H -3.17 -0.16 2.01

15
product, 2.8 kcal/mol relative to the reactant
C 0.30 1.59 0.35
C 1.18 0.47 -0.17
C 0.91 -0.16 -1.50
C 0.66 -0.96 -0.24
C -0.69 -1.22 0.16
C -1.83 -1.40 0.53
S -3.44 -1.73 0.89
H 0.90 2.32 0.89
H -0.21 2.10 -0.45
H 2.22 0.53 0.10
H 1.74 -0.46 -2.11
H 0.03 0.17 -2.03
H 1.38 -1.74 -0.01
H -0.45 1.21 1.04
H -3.45 -1.19 2.12

Changing bonds at start, saddle and product (Å; atoms numbered as listed): C6-H14 1.08, 1.38, 2.99; C1-H14 4.70, 1.36, 1.09; C2-C4 2.51, 1.98, 1.52